Addition, calculated reaction energy (gas phase, electronic energies; relative to separate molecules; closed-shell steps only; ±0.8 kcal/mol)

(reaction energy; kcal/mol)
C=C(F)C(C)F.CC(=O)C(C)C → CC(C)=C(C)OC[C@@H](F)[C@@H](C)F: -2.1
C/C=C(\O)NC.O=C1CSC1Cl → C/N=C(/O)[C@@H](C)[C@@]1(O)CS[C@@H]1Cl: -26.0
C#C/C=C/OC.CC1(O)BOC1 → C=C(/C=C/OC)B1OCC1(C)O: -50.6
C=C(F)C12[CH-][S+]1O2.CC(=N)C(P)S → C=C(NC[C@@H](F)C12[CH-][S+]1O2)[C@H](P)S: -11.4
C=C(C)OC=N.F/N=C(\Cl)SCl → C=C(CC(Cl)(NF)SCl)OC=N: -15.2
C=NC(S)OC.CC1NCCO1 → CO[C@@H](S)NC[C@]1(C)NCCO1: -26.9